Isomers by computed energy, kcal/mol (gas phase, electronic energies; best shapes found; ±0.6 kcal/mol)

C=CC=C(F)F  0.0
FC1(F)C=CC1  4.0
FC1=CC(F)C1  9.5
FC1(F)[C@H]2C[C@H]21  23.6
F[C@H]1[C@H]2C[C@@]12F  33.2

---

CCNC1CCCC(=O)S1  0.0
CCCC1NCCC(=O)S1  1.9
O[C@]12CCC[C@H](NCC1)S2  3.2
CCCC1(O)CCN=CS1  7.7
NCCC1(O)CCC=CS1  7.9
O=C1CCCC(S)NCC1  8.5
OC1(S)CCC/C=N\CC1  18.9
O/C1=C/CCC(S)NCC1  20.8
OC1([S-])CCC/C=[NH+]\CC1  45.4

---

CC(Br)(C(=N)N)C(N)=O  0.0
C/C(Br)=C(N)\N=C(/N)O  12.4
C/C(Br)=C(N)/N=C(/N)O  15.7
C[C@]1(Br)C(N)=N[C@]1(N)O  23.0
C[C@]1(Br)C(=N)N[C@]1(N)O  25.2

---

C=C=NCCC1=C[NH2+][BH2-]1  0.0
C=C=NCCC1=[BH-][NH2+]C1  8.0
C#CN1CCC12[BH2-][NH2+]C2  20.0

---

P[C@H]1CC[C@H](C=S)CN1  0.0
PC[C@H]1C[C@H](C=S)CN1  3.1
NCC(C=S)C/C=C/P  15.1
NC/C(=C\S)C/C=C/P  15.1

---

C[C@H]1C[C@@H]2S[C@]2(C)O1  0.0
CC1=CCC(C)(S)O1  1.3
C[C@H]1C=C[C@](C)(S)O1  5.8
CC(=S)/C=C\C(C)O  15.5
C=C(S)/C=C\C(C)O  20.9